Easiest calculated reactions found for O/C=C/c1cccs1, by partner (electronic energies, gas phase; relative to separate molecules; from a machine-learned potential, ±0.8 kcal/mol)

| partner | products | barrier (kcal/mol) | reaction energy (kcal/mol) |
|---|---|---|---|
| methanethiol | CSC1(/C=C/O)C=CCS1 | 41 | 2 |
| ozone | O[C@H]1OOO[C@@H]1c1cccs1 | 0 | -58 |
| 1,3-butadiene | O[C@H]1CC=CC[C@@H]1c1cccs1 | 24 | -42 |
| nitric acid | O[C@H]1ON(O)O[C@@H]1c1cccs1 | 29 | -11 |
| methyl azide | CN1N=N[C@H]2C=C(/C=C/O)S[C@H]21 | 28 | -11 |
| vinyl alcohol | C[C@H](O)[C@H](C=O)c1cccs1 | 22 | -29 |
| dimethylborane | CB(C)C(CO)c1cccs1 | 4 | -27 |
| hydrogen sulfide | OC(S)/C=C1\CC=CS1 | 34 | 2 |
| silane | OC/C=C1/SC=CC1[SiH3] | 37 | -7 |
| methylborane | CBC(CO)c1cccs1 | -2 | -29 |
| phosphaethene | CPC(C=O)c1cccs1 | 11 | -34 |